Computed reactions, easiest found (gas phase, no zero-point energy; products apart; ±2 kJ/mol)

reaction, barrier, reaction energy (kJ/mol)
C[C@]1(O)CC[C@@H](Br)O1 >> Br.CC1(O)CC=CO1  169  95
C[C@]1(O)CC[C@@H](Br)O1 >> CC(=O)CCC(O)Br  191  16
C[C@]1(O)CC[C@@H](Br)O1 >> C[C@]1(O)C[C@@H](Br)CO1  231  20
C[C@]1(O)CC[C@@H](Br)O1 >> C=C1CCC(Br)O1.O  292  88
C[C@]1(O)CC[C@@H](Br)O1 >> CC1=CCC(Br)O1.O  294  82
C[C@]1(O)CC[C@@H](Br)O1 >> CCC(Br)OC(C)=O  365  -15
C[C@]1(O)CC[C@@H](Br)O1 >> C.O=C1CCC(Br)O1  368  12